[1,2] hydrogen shift, calculated barrier and reaction energy (gas phase, no zero-point energy; closed-shell steps only; machine-learned potential)

barrier, reaction energy in kcal/mol
BC(CC=C)N(C)C>>[BH3-]C(CC=C)=[N+](C)C  13.4 ± 0.6  -3.2 ± 0.6
CC1C(=S)C/C1=C/O>>C[C@@H]1C(C=[OH+])=C[C@H]1[S-]  47.5 ± 0.6  44.1 ± 2.1
CC1C(=S)C/C1=C/O>>C[C@@H]1C(C=[OH+])=C[C@@H]1[S-]  47.6 ± 0.6  44.0 ± 2.1
CCOC(C)(N)/N=N/P>>CCOC(C)(N)/N=[NH+]/[PH-]  49.3 ± 0.6  3.0 ± 0.6
CC#C/C(N)=N/O>>CC#C/C(N)=[NH+]/[O-]  54.0 ± 0.5  8.8 ± 0.5
CC1(C)SCC=C1C(F)=S>>CC1(C)[S+]=CC/C1=C(/F)[S-]  54.3 ± 0.7  46.2 ± 2.1
C=C([C@@H](C)N)[C@@H](N)C#CO>>C=C(/C(N)=C\[C]O)C(C)N  54.8 ± 0.7  0.7 ± 0.7
C/C(O)=C1/NS1>>C/C(O)=C1N=[SH]/1  55.7 ± 0.4  31.7 ± 0.4
CC(N)CN1BC1>>CC(N)C[N+]1=C[BH2-]1  57.6 ± 0.5  14.6 ± 0.5
CN1CN=CC1(C)C>>CN1C=[NH+][CH-]C1(C)C  67.9 ± 0.6  36.5 ± 0.6
CN/N=C(/CO)CF>>C/N=[NH+]/[C-](CO)CF  70.4 ± 0.6  21.7 ± 0.6
CC1CC=NNC1=O>>CC1CC=[NH+]N=C1[O-]  72.2 ± 0.6  23.3 ± 0.6